Calculated start, saddle point and product (gas phase, no zero-point energy; ±0.03 eV)

C=C(C)CC(=O)OCS(C)=O → C=C(C)CC(=O)OC[S+]([CH2-])O ([1,3] hydrogen shift)

23
reactant, positions in Å
C 0.43 1.24 0.89
C 0.38 -0.24 0.56
O 1.29 -0.94 0.23
O -0.90 -0.70 0.71
C -1.07 -2.08 0.45
C 1.74 1.87 0.53
C 2.08 1.93 -0.93
C 2.53 2.38 1.47
S -1.42 -2.37 -1.31
C -3.04 -1.60 -1.29
O -1.64 -3.83 -1.42
H 0.23 1.33 1.95
H -0.40 1.72 0.36
H -1.93 -2.42 1.03
H -0.18 -2.65 0.68
H 3.04 2.41 -1.09
H 2.13 0.92 -1.35
H 1.32 2.48 -1.48
H 2.26 2.34 2.52
H 3.47 2.86 1.22
H -2.95 -0.57 -0.95
H -3.43 -1.63 -2.31
H -3.68 -2.18 -0.63

23
transition state, 2.18 eV above the reactant
C 0.50 1.33 0.76
C 0.36 -0.14 0.48
O 1.20 -0.87 0.02
O -0.89 -0.57 0.81
C -1.13 -1.94 0.60
C 1.83 1.90 0.39
C 2.16 1.94 -1.07
C 2.66 2.36 1.33
S -1.56 -2.28 -1.13
C -3.20 -1.68 -1.14
O -2.10 -3.77 -1.02
H 0.28 1.47 1.82
H -0.31 1.83 0.22
H -2.00 -2.22 1.19
H -0.26 -2.55 0.84
H 3.14 2.40 -1.24
H 2.18 0.94 -1.49
H 1.41 2.52 -1.61
H 2.39 2.32 2.38
H 3.62 2.78 1.08
H -3.40 -0.98 -0.33
H -3.46 -1.28 -2.12
H -3.16 -3.21 -0.97

23
product, 1.14 eV relative to the reactant
C 0.45 1.31 0.82
C 0.28 -0.15 0.52
O 1.04 -0.87 -0.07
O -0.91 -0.59 1.01
C -1.20 -1.95 0.75
C 1.75 1.88 0.33
C 1.92 1.98 -1.15
C 2.68 2.28 1.20
S -1.66 -2.22 -0.99
C -2.75 -1.07 -1.25
O -2.22 -3.78 -0.42
H 0.33 1.45 1.89
H -0.40 1.82 0.35
H -2.06 -2.22 1.36
H -0.35 -2.59 0.95
H 2.89 2.40 -1.41
H 1.84 0.99 -1.61
H 1.15 2.61 -1.59
H 2.53 2.21 2.26
H 3.62 2.70 0.86
H -3.41 -0.71 -0.48
H -2.98 -0.88 -2.29
H -2.27 -4.34 -1.21

Bond lengths, start to saddle to product (Å; atoms in order): C10–H23 1.09, 1.55, 3.30; O11–H23 2.75, 1.20, 0.96


Cc1ccc(-c2ccco2)cc1 → C1=C[C@@H]2C[C@@H]2C=C1c1ccco1

22
reactant, positions in Å
C -0.74 3.22 2.43
C -0.43 2.72 1.12
C -0.37 1.36 1.24
O -0.62 1.00 2.53
C -0.84 2.14 3.23
C -0.10 0.29 0.29
C 0.23 0.59 -1.04
C 0.49 -0.42 -1.95
C 0.45 -1.76 -1.57
C 0.77 -2.86 -2.54
C 0.12 -2.06 -0.24
C -0.15 -1.05 0.67
H -0.87 4.25 2.72
H -0.29 3.29 0.22
H -1.05 2.01 4.28
H 0.27 1.62 -1.36
H 0.74 -0.17 -2.97
H 0.23 -3.77 -2.30
H 1.84 -3.08 -2.53
H 0.51 -2.57 -3.56
H 0.07 -3.09 0.08
H -0.41 -1.29 1.69

22
transition state, 3.66 eV above the reactant
C -0.63 3.19 2.41
C -0.32 2.68 1.11
C -0.29 1.32 1.22
O -0.56 0.96 2.51
C -0.77 2.10 3.21
C -0.05 0.26 0.27
C 0.24 0.56 -1.08
C 0.46 -0.42 -2.00
C 0.45 -1.84 -1.64
C 0.23 -2.88 -2.69
C 0.10 -2.10 -0.24
C -0.11 -1.10 0.65
H -0.74 4.21 2.71
H -0.15 3.26 0.22
H -0.99 1.98 4.25
H 0.29 1.59 -1.40
H 0.68 -0.16 -3.03
H 0.27 -3.91 -2.38
H 1.53 -2.18 -1.74
H 0.56 -2.65 -3.69
H 0.04 -3.14 0.08
H -0.34 -1.34 1.68

22
product, 1.62 eV relative to the reactant
C -1.10 3.10 1.96
C -0.54 2.56 0.76
C -0.39 1.22 0.98
O -0.81 0.91 2.24
C -1.23 2.06 2.82
C 0.10 0.13 0.14
C 0.70 0.48 -1.14
C 1.25 -0.45 -1.94
C 1.11 -1.89 -1.67
C -0.26 -2.49 -1.60
C 0.48 -2.26 -0.31
C 0.08 -1.15 0.56
H -1.35 4.13 2.16
H -0.30 3.09 -0.14
H -1.60 1.97 3.82
H 0.81 1.53 -1.39
H 1.83 -0.15 -2.80
H -0.36 -3.52 -1.92
H 1.90 -2.53 -2.04
H -1.09 -1.84 -1.81
H 0.86 -3.14 0.18
H -0.23 -1.38 1.57

Bond lengths, start to saddle to product (Å; atoms in order): C10–H19 1.09, 1.76, 2.20; C9–H19 2.15, 1.14, 1.08; C10–C11 2.52, 2.57, 1.50